Calculated reactions, lowest barriers found (gas phase, no zero-point energy; products apart; ±4 kJ/mol)

From NOC1=C[O+]([BH-]2CC(=O)N=N2)O1
* C=C=O.N#N.NOC1=COBO1, barrier 19 kJ/mol   ΔE -698 kJ/mol